Computed reactions and their energies (electronic energies, gas phase; reactants and products apart; closed-shell steps only; from a machine-learned potential)

CC1COCC/C1=C/O
* C.O=CC1=CCOCC1, ΔE 8.1 ± 0.4 kcal/mol
* C[C@H]1COCC[C@H]1C=O, ΔE -7.2 ± 0.4 kcal/mol
* C/C=C(/C=O)CCOC, ΔE 8.8 ± 0.4 kcal/mol
* C/C=C(\C=O)CCOC, ΔE 12.8 ± 0.4 kcal/mol
* C=C(C)/C(=C\O)CCO, ΔE 10.4 ± 0.4 kcal/mol

* * *

O=C(Br)C12C=CCN(C1)O2
* O=[N+]1CC=C/C(=C(/[O-])Br)C1, ΔE 5.6 ± 2.1 kcal/mol
* C=NC/C=C\C(=O)C(=O)Br, ΔE -37.1 ± 0.7 kcal/mol
* C=[N+]1CC=C/C(=C(\[O-])Br)O1, ΔE 23.7 ± 0.7 kcal/mol
* C=C(/C=C\CN=O)C(=O)Br, ΔE 3.8 ± 0.7 kcal/mol
* O=C(Br)[C@]12CNC=C[C@H]1O2, ΔE -39.4 ± 0.7 kcal/mol

* * *

CC[C@H](NCF)[C@@H](C)SN
* C=N[C@@H](CC)[C@@H](C)SN.F, ΔE 14.3 ± 0.7 kcal/mol
* CCC(NCF)C(C)=S.N, ΔE 6.5 ± 0.7 kcal/mol
* CC/C=N/CF.CCSN, ΔE 19.8 ± 0.7 kcal/mol

* * *

CC(C)(C)N=C=C=C=O
* C=C(C)C.N#CC=C=O, ΔE 7.1 ± 0.6 kcal/mol
* C=C(C)C.N=C=C=C=O, ΔE 23.5 ± 0.6 kcal/mol
* CC(C)(C)C(=C=O)C#N, ΔE -18.6 ± 0.6 kcal/mol
* CC(=C=C=O)N=C(C)C, ΔE 6.7 ± 0.6 kcal/mol
* CC1(C)CC(C=C=O)=N1, ΔE -0.2 ± 0.6 kcal/mol
* CC(=C=O)C1=NC1(C)C, ΔE 14.5 ± 0.7 kcal/mol

* * *

CN=C=C(C)O.N#CN=C=CN
* CN=C=C(C)O/C(CN)=N\C#N, ΔE -44.4 ± 0.8 kcal/mol

* * *

NC1CN(CS)C1=C=O
* N[C@H]1CN2CS[C@H]3O[C@]132, ΔE -6.9 ± 0.7 kcal/mol
* NC1C[NH+]2CSC([O-])=C12, ΔE -1.4 ± 0.6 kcal/mol
* N[C@H]1CN2CSC(=O)[C@@H]12, ΔE -40.3 ± 0.6 kcal/mol
* NC1CN(S)CC1=C=O, ΔE -19.8 ± 0.6 kcal/mol